Computed reactions and their energies (electronic energies, gas phase; products apart; from a machine-learned potential, ±0.7 kcal/mol)

FC(F)C/C(=C/[CH:2]1C[O:3]1)[OH:1] → FC(F)CC(/C=[CH:2]\C[OH:3])=[O:1] (rearrangement): broken O1–H4, C2–O3; formed O3–H4; ΔE = -15.1 kcal/mol

FC(F)C/C(=C/[CH:2]1O[CH2:3]1)[OH:1] → FC(F)CC(/C=[CH:2]/O[CH3:3])=[O:1] (rearrangement): broken O1–H4, C2–C3; formed C3–H4; ΔE = -12.8 kcal/mol

O/C(=C\[CH:2]1C[O:3]1)[CH2:1]C(F)F → OC(/C=[CH:2]/C[OH:3])=[CH:1]\C(F)F (rearrangement): broken C1–H4, C2–O3; formed O3–H4; ΔE = -7.5 kcal/mol

O/C(=C\C1CO1)[CH2:1][CH:2](F)[F:3] → OC(=C\C1CO1)/[CH:1]=[CH:2]/F.[FH:3] (loss of hydrogen fluoride): broken C1–H4, C2–F3; formed F3–H4; ΔE = 19.6 kcal/mol

O/[C:1](=C\[CH:2]1[CH2:3][O:4]1)CC(F)F → O[CH:1](/C=[CH:2]\[CH:3]=[O:4])CC(F)F (rearrangement): broken C2–O4, C3–H5; formed C1–H5; ΔE = -13.7 kcal/mol

O/C(CC(F)F)=[CH:1]\[CH:2]1C[O:3]1 → OC(CC(F)F)=[C:1]=[CH:2]C[OH:3] (rearrangement): broken C1–H4, C2–O3; formed O3–H4; ΔE = 8.1 kcal/mol

---

COC(=O)C/C(=C/C=[O:2])[OH:1] → COC(=O)CC(/C=C\[OH:2])=[O:1] ([1,5] hydrogen shift): broken O1–H3; formed O2–H3; ΔE = -0.6 kcal/mol

CO[C:2](C/C(=C/C=O)[OH:1])=[O:3] → CO[C:2]1([OH:3])C/C(=C/C=O)[O:1]1 (rearrangement): broken O1–H4; formed O1–C2, O3–H4; ΔE = 32.4 kcal/mol

COC(=O)C/C(=[CH:1]/C=O)[OH:2] → COC(=O)CC([CH2:1]C=O)=[O:2] ([1,3] hydrogen shift): broken O2–H3; formed C1–H3; ΔE = 3.1 kcal/mol

COC(=O)[CH2:3]/[C:1](=C/C=O)[OH:2] → COC(=O)[CH:3]=[C:1]=CC=O.[OH2:2] (loss of water): broken C1–O2, C3–H4; formed O2–H4; ΔE = 38.1 kcal/mol

CO[C:3](=O)[CH2:1]/C(O)=C/[CH:2]=O → CO[CH:3]=O.O=[C:2]=CC(O)=[CH2:1] (fragmentation): broken C1–C3, C2–H4; formed C3–H4; ΔE = 37.2 kcal/mol